Easiest reactions found, calculated (gas phase, electronic energies; reactants and products apart; closed-shell steps only; from a machine-learned potential)

From N/C(O)=C1\NC1P
- [NH-]/C(=C/P)C(=[NH2+])O: barrier 95 ± 2 kJ/mol; energy change -57 ± 2 kJ/mol  (ring opening)
- NC(=O)[C@H]1N[C@@H]1P: barrier 126 ± 2 kJ/mol; energy change -164 ± 2 kJ/mol  ([1,3] hydrogen shift)
- N=C(O)[C-]1[NH2+]C1P: barrier 132 ± 2 kJ/mol; energy change +77 ± 2 kJ/mol  ([1,4] hydrogen shift)
- N.O=C=C1NC1P: barrier 176 ± 2 kJ/mol; energy change +82 ± 2 kJ/mol  (loss of ammonia)
- N/C(O)=C(\N)C=P: barrier 185 ± 2 kJ/mol; energy change -153 ± 2 kJ/mol
- NC(O)=C=NCP: barrier 256 ± 9 kJ/mol; energy change -14 ± 2 kJ/mol

---

From CNSCN.PN=C=CS
- CN(SCN)/C(CS)=N\P: barrier 157 ± 3 kJ/mol; energy change -134 ± 3 kJ/mol  (addition)
- CNS[C@H](N)[C@H](S)/C=N/P: barrier 180 ± 9 kJ/mol; energy change -129 ± 3 kJ/mol  (addition)

---

From CN1OCCC1(C)O
- CNOCCC(C)=O: barrier 148 ± 2 kJ/mol; energy change +28 ± 2 kJ/mol
- C=NC(C)(O)CCO: barrier 248 ± 2 kJ/mol; energy change -100 ± 2 kJ/mol
- CCON(C)C(C)=O: barrier 327 ± 2 kJ/mol; energy change -19 ± 2 kJ/mol

---

From COCC(C)(Cl)CN(C)CO
- C=O.CNCC(C)(Cl)COC: barrier 159 ± 3 kJ/mol; energy change +71 ± 3 kJ/mol  (loss of formaldehyde)
- C=O.CN(CO)CC(C)(C)Cl: barrier 383 ± 9 kJ/mol; energy change +33 ± 3 kJ/mol  (loss of formaldehyde)
- CNC[C@](C)(Cl)[C@@H](CO)OC: barrier 454 ± 3 kJ/mol; energy change -1 ± 3 kJ/mol

---

From CC[C@]1(CCl)S[C@H]1C
- C/C=C(/CCl)C(C)S: barrier 258 ± 2 kJ/mol; energy change +30 ± 2 kJ/mol
- C=CC(S)(CC)CCl: barrier 270 ± 2 kJ/mol; energy change +41 ± 2 kJ/mol

---

From CC(C)NC(N)CCN
- CC(C)N.N=CCCN: barrier 231 ± 3 kJ/mol; energy change +60 ± 3 kJ/mol
- CC(C)/N=C/CCN.N: barrier 243 ± 3 kJ/mol; energy change +41 ± 3 kJ/mol  (loss of ammonia)
- C=CC(N)NC(C)C.N: barrier 298 ± 3 kJ/mol; energy change +62 ± 3 kJ/mol  (loss of ammonia)
- CC(C)N[C]N.CCN: barrier 344 ± 3 kJ/mol; energy change +141 ± 3 kJ/mol
- CC(C)NC=N.CCN: barrier 352 ± 3 kJ/mol; energy change +32 ± 3 kJ/mol
- C.C/C=N/C(N)CCN: barrier 360 ± 9 kJ/mol; energy change +54 ± 3 kJ/mol  (loss of methane)
- C=N.CC(C)NC(C)N: barrier 448 ± 3 kJ/mol; energy change +89 ± 3 kJ/mol